[1,5] hydrogen shift, calculated (gas phase, no zero-point energy; closed-shell steps only; machine-learned potential)

(reaction energy, barrier; kJ/mol)
CC1=CC=C(N)C1Cl>>CC1C=CC(N)=C1Cl  -3 ± 2  150 ± 2
S/C=C1\C=CNO1>>SCc1ccno1  -112 ± 2  302 ± 2
C=C/C=C(\O)C(=O)Cl>>C/C=C\C(=O)C(=O)Cl  6 ± 2  134 ± 2
FC1=C(N=S)CC1>>FC1=CC/C1=N\S  -47 ± 9  237 ± 9
CC1=CN=CC1N>>CC1=C(N)CN=C1  -45 ± 2  97 ± 2
CC1=CC=C(N)C1Cl>>C[C@H]1C=CC(=N)[C@@H]1Cl  -8 ± 2  351 ± 2